Computed reactions, easiest found (gas phase, electronic energies; reactants and products apart; closed-shell steps only)

Reactant: C/C=C\COC
Product: C=CCC.C=O
Barrier: 205 ± 1 kJ/mol
Reaction energy: 36 ± 1 kJ/mol

Reactant: C/C=C\COC
Product: C=CC(C)OC
Barrier: 279 ± 1 kJ/mol
Reaction energy: -12 ± 1 kJ/mol

Reactant: C/C=C\COC
Product: C=C=CC.CO
Barrier: 332 ± 1 kJ/mol
Reaction energy: 107 ± 1 kJ/mol


Reactant: C=CCC(C)=O.CNC
Product: C=CCC(C)(O)N(C)C
Barrier: 114 ± 3 kJ/mol
Reaction energy: -38 ± 3 kJ/mol

Reactant: C=CCC(C)=O.CNC
Product: C=CC.CC(=O)N(C)C
Barrier: 229 ± 3 kJ/mol
Reaction energy: -64 ± 3 kJ/mol

Reactant: C=CCC(C)=O.CNC
Product: C.C=CCC(=O)N(C)C
Barrier: 257 ± 3 kJ/mol
Reaction energy: -68 ± 3 kJ/mol


Reactant: C=C(C)C/C=C/C(F)(F)F
Product: C=C1CCC(C(F)(F)F)C1
Barrier: 284 ± 9 kJ/mol
Reaction energy: -74 ± 3 kJ/mol

Reactant: C=C(C)C/C=C/C(F)(F)F
Product: C#CC.C=CCC(F)(F)F
Barrier: 296 ± 3 kJ/mol
Reaction energy: 148 ± 3 kJ/mol

Reactant: C=C(C)C/C=C/C(F)(F)F
Product: C#CC(F)(F)F.C=C(C)C
Barrier: 303 ± 3 kJ/mol
Reaction energy: 188 ± 3 kJ/mol

Reactant: C=C(C)C/C=C/C(F)(F)F
Product: C=C(C)/C=C/C=C(F)F.F
Barrier: 349 ± 3 kJ/mol
Reaction energy: 87 ± 3 kJ/mol

Reactant: C=C(C)C/C=C/C(F)(F)F
Product: C=C(C)/C=C\C=C(F)F.F
Barrier: 351 ± 3 kJ/mol
Reaction energy: 103 ± 3 kJ/mol

Reactant: C=C(C)C/C=C/C(F)(F)F
Product: CC1=CC(CC(F)(F)F)C1
Barrier: 423 ± 3 kJ/mol
Reaction energy: 12 ± 3 kJ/mol


Reactant: OCSSN[C@H](Cl)[C@](O)(S)Cl
Product: Cl.OCSS/N=C\C(O)(S)Cl
Barrier: 125 ± 3 kJ/mol
Reaction energy: 82 ± 3 kJ/mol

Reactant: OCSSN[C@H](Cl)[C@](O)(S)Cl
Product: Cl.O=C(S)C(Cl)NSSCO
Barrier: 127 ± 3 kJ/mol
Reaction energy: -3 ± 3 kJ/mol

Reactant: OCSSN[C@H](Cl)[C@](O)(S)Cl
Product: Cl.OCSSNC(Cl)C(O)=S
Barrier: 155 ± 3 kJ/mol
Reaction energy: 27 ± 3 kJ/mol

Reactant: OCSSN[C@H](Cl)[C@](O)(S)Cl
Product: Cl.OCSSN/C(Cl)=C(/O)S
Barrier: 191 ± 3 kJ/mol
Reaction energy: 65 ± 3 kJ/mol

Reactant: OCSSN[C@H](Cl)[C@](O)(S)Cl
Product: O.OCSSNC(Cl)C(=S)Cl
Barrier: 207 ± 3 kJ/mol
Reaction energy: 64 ± 3 kJ/mol

Reactant: OCSSN[C@H](Cl)[C@](O)(S)Cl
Product: O=C(Cl)C(Cl)NSSCO.S
Barrier: 207 ± 3 kJ/mol
Reaction energy: 32 ± 3 kJ/mol

Reactant: OCSSN[C@H](Cl)[C@](O)(S)Cl
Product: C=O.O[C@@](S)(Cl)[C@@H](Cl)NSS
Barrier: 235 ± 3 kJ/mol
Reaction energy: 86 ± 3 kJ/mol


Reactant: CC(=O)Oc1ccccc1
Product: CC(=O)C1C=CC=CC1=O
Barrier: 266 ± 2 kJ/mol
Reaction energy: 109 ± 2 kJ/mol

Reactant: CC(=O)Oc1ccccc1
Product: C=C=O.Oc1ccccc1
Barrier: 293 ± 2 kJ/mol
Reaction energy: 143 ± 2 kJ/mol

Reactant: CC(=O)Oc1ccccc1
Product: C=C(O)Oc1ccccc1
Barrier: 311 ± 2 kJ/mol
Reaction energy: 107 ± 2 kJ/mol

Reactant: CC(=O)Oc1ccccc1
Product: CC(=O)O.c1ccccc#1
Barrier: 313 ± 2 kJ/mol
Reaction energy: 311 ± 2 kJ/mol

Reactant: CC(=O)Oc1ccccc1
Product: C=C=O.O=C1C=CC=CC1
Barrier: 316 ± 2 kJ/mol
Reaction energy: 222 ± 2 kJ/mol

Reactant: CC(=O)Oc1ccccc1
Product: CC(=O)OC1=C=CC=CC1
Barrier: 440 ± 2 kJ/mol
Reaction energy: 311 ± 2 kJ/mol

Reactant: CC(=O)Oc1ccccc1
Product: O=C1CC2C=CCC=C2O1
Barrier: 441 ± 2 kJ/mol
Reaction energy: 73 ± 2 kJ/mol


Reactant: Br.O=CCOC(F)(F)F
Product: OC(Br)COC(F)(F)F
Barrier: 90 ± 3 kJ/mol
Reaction energy: -61 ± 3 kJ/mol

Reactant: Br.O=CCOC(F)(F)F
Product: O=C(Br)COC(F)(F)F.[H][H]
Barrier: 232 ± 3 kJ/mol
Reaction energy: 33 ± 3 kJ/mol

Reactant: Br.O=CCOC(F)(F)F
Product: COC(F)(F)F.O=CBr
Barrier: 247 ± 3 kJ/mol
Reaction energy: -10 ± 3 kJ/mol


Reactant: C[C@H]1[C@H]2O[C@]1(C)[C@H](C)[C@@H]2F
Product: C/C=C(\C)[C@H](C)[C@H](F)C=O
Barrier: 213 ± 3 kJ/mol
Reaction energy: -13 ± 3 kJ/mol

Reactant: C[C@H]1[C@H]2O[C@]1(C)[C@H](C)[C@@H]2F
Product: C/C=C/[C@@H](F)[C@@H](C)C(C)=O
Barrier: 232 ± 3 kJ/mol
Reaction energy: -54 ± 3 kJ/mol


Reactant: CN(C)C/C=C/c1ccc(F)cc1
Product: C=CCc1ccc(F)cc1.C=NC
Barrier: 248 ± 4 kJ/mol
Reaction energy: 77 ± 4 kJ/mol